Computed reactions, easiest found (gas phase, no zero-point energy; closed-shell steps only; machine-learned potential, ±0.8 kcal/mol)

Reactions of N#CCCc1ccc(C#N)cc1
1. C=C=NC1C=C(C#N)C=CC1=C; ΔE = 62.3 kcal/mol   activation energy 71.0 kcal/mol